Calculated reaction energies (gas phase, no zero-point energy; reactants and products apart; closed-shell steps only; machine-learned potential, ±0.8 kcal/mol)

**CC#C[SiH](SC(C)=N)C(C)C**

| product | reaction energy (kcal/mol) | kind |
|---|---|---|
| C=C1N/C(=C/C)[SiH](C(C)C)S1 | -12.1 |  |
| CC1=C[SiH](C(C)C)SC(=N)C1 | -21.8 |  |
| CC(=N)S[Si@@H]1C=C(C)C[C@H]1C | -21.9 |  |

**C=C/C=C\NO.N=C1CC(F)O1**

| product | reaction energy (kcal/mol) | kind |
|---|---|---|
| C=C[C@@H](/C=N/O)[C@]1(N)C[C@@H](F)O1 | -26.5 | addition |
| C=CC/C=[NH+]/[O-].N=C1CC(F)O1 | +2.9 |  |
| C[C@@H](/C=C\NO)NC1=C[C@H](F)O1 | -2.0 | addition |